[R]C1C=CCC1 with phosphaethene (addition): computed barriers for 6 substituents R (gas phase, no zero-point energy; relative to separate molecules; lowest routes found; ±0.7 kcal/mol)

R = trimethylsilyl: C=P.C[Si](C)(C)C1C=CCC1 → C=P[C@H]1CC[C@H]([Si](C)(C)C)C1

barrier, reaction energy (kcal/mol)
R = methoxy, 28.2, -26.5
R = isopropyl, 28.6, -25.7
R = trimethylsilyl, 31.1, -24.7
R = ethyl, 31.5, -25.4
R = cyano, 32.4, -26.3
R = methoxycarbonyl, 32.6, -26.0